Ring opening: 13 computed examples (electronic energies, gas phase)

(reaction energy, barrier; kcal/mol)
CC1(N)NC2=C1C2>>C=C1[C]NC1(C)N  -39.6 ± 0.5  4.5 ± 0.5
O=NC1=CN=C=C1>>C#C/N=C\C#[N+][O-]  -12.9 ± 2.1  14.3 ± 2.1
O/C=C1/C=CC=C=N1>>N#C/C=C\C=C=CO  -15.0 ± 2.1  18.5 ± 2.1
CCC1(C)SN1C>>CC/C(C)=[N+](/C)[S-]  -4.5 ± 0.5  23.1 ± 0.5
CC1(OCS)C=C(Br)N1>>C/C(=C/C(=N)Br)OCS  -17.3 ± 0.6  23.1 ± 0.6
O=C=C1C(F)=CC1S>>O=C=C=C(F)/C=C/S  -8.9 ± 0.6  25.4 ± 0.6
CC(=S)C1=CCO1>>C=CC(=O)C(C)=S  -23.1 ± 0.5  28.4 ± 0.5
Cl/C=C1/C[C@@H]2O[C@H]12>>Cl/C=C1\[CH-][O+]=CC1  +7.7 ± 2.1  30.5 ± 2.1
C=[N+]=C1C([O-])=C=C1O>>C=[N+]=C=C([O-])C#CO  +2.8 ± 0.6  30.7 ± 0.6
NC[C@@H](Cl)[C@@]1(O)NCS1>>C=[NH+][C@@](O)([S-])[C@H](Cl)CN  +18.0 ± 0.6  35.1 ± 0.6
C[C@@H]1S[C@@]1(C)C1=CCC1>>C=CC(=C)[C@]1(C)S[C@H]1C  -6.6 ± 0.6  37.2 ± 0.7
CC1=C(/N=C/O)CC1>>C=C(C)C(=C)/N=C/O  -5.5 ± 0.6  38.5 ± 0.6
CCC1(C)SN1C>>CCC(C)=S=NC  +15.1 ± 0.5  43.4 ± 0.5